Loss of isocyanic acid, calculated reaction energy and barrier (electronic energies, gas phase; products apart; closed-shell steps only; from a machine-learned potential, ±3 kJ/mol)

(reaction energy, barrier; kJ/mol)
N#CON(CN)C([SiH3])ON>>N/C=N/C([SiH3])ON.N=C=O  -231  59
CC1=C(C(N)=O)CCC1>>CC1=CCCC1.N=C=O  +81  302
C[Si](C)(C)C(F)CC(N)=O>>CC(F)[Si](C)(C)C.N=C=O  +72  364
NC(=O)CC(F)CCl>>CC(F)CCl.N=C=O  +65  374
NC(=O)CC(F)B(O)O>>CC(F)B(O)O.N=C=O  +64  371
C=CCC(F)C(N)=O>>C=CCCF.N=C=O  +79  389